[R]C=O with 2-methoxybutadiene ([4+2] cycloaddition): computed barriers for 9 substituents R (electronic energies, gas phase; relative to separate molecules; lowest routes found)

R = methyl: C=CC(=C)OC.CC=O → COC1=CCC(C)OC1

| R | barrier (kcal/mol) | reaction energy (kcal/mol) |
|---|---|---|
| chloro | 29.7 ± 0.6 | -21.4 ± 0.6 |
| 4-chlorophenyl | 31.4 ± 1.1 | -21.2 ± 1.1 |
| aminomethyl | 33.1 ± 0.7 | -23.9 ± 0.7 |
| methyl | 31.5 ± 0.4 | -22.2 ± 0.4 |
| oxiranyl | 28.1 ± 0.5 | -24.9 ± 0.5 |
| fluoro | 36.6 ± 0.6 | -17.0 ± 0.6 |
| acetyl | 24.1 ± 0.4 | -27.4 ± 0.5 |
| fluoromethyl | 29.1 ± 0.7 | -27.0 ± 0.7 |
| silyl | 24.4 ± 0.6 | -29.3 ± 0.6 |